Isomers by computed energy, kcal/mol (gas phase, electronic energies; best shapes found; machine-learned potential)

CC(=O)CC(O)C(=O)O < C[C@@]1(O)C[C@@H](O)C(=O)O1 < C[C@@]1(O)C[C@H](O)C(=O)O1 < C=C(O)CC(O)C(=O)O < C/C(O)=C/C(O)C(=O)O < C[C@@]1(O)C[C@@H](C(=O)O)O1 < CC1=CC(O)C(O)(O)O1 < CC(=O)CC(O)=C(O)O < CC1(O)CC(O)=C(O)O1
0.0, 0.4 ± 0.4, 2.1 ± 0.4, 11.7 ± 0.4, 12.7 ± 0.4, 17.3 ± 0.4, 17.9 ± 0.4, 23.7 ± 0.4, 29.0 ± 0.4

---

C[Si](C)(C)C(O)Cc1ccccc1 < C[Si](C)(C)[C@@H]1C[C@H]2C=CC=C[C@@H]2O1 < C[Si](C)(C)[C@@H]1CC2=CC=C[C@H](C2)O1
0.0, 30.9 ± 0.9, 50.3 ± 1.0

---

CSC1BSC(BN)=C1 < CSC1=CC(BN)=[S+][BH2-]1 < CC1C(=S)[BH2-][S+]=C1BN < NBC1=CC2([BH2-][SH+]1)CS2 ≈ CSC1=C/C(=[BH-]/N)[SH+]B1 < C[S+]1[BH2-]C1/C=C1\SB1N < C/[S+]=C1\[BH2-]S/C(=B\N)C1
0.0, 10.6 ± 0.7, 30.9 ± 0.7, 32.9 ± 0.7, 32.9 ± 0.7, 33.3 ± 0.7, 64.4 ± 0.7

---

N=C(/N=C(/Cl)Br)C(=O)F < FC1=C(/N=C(/Cl)Br)NO1 < F[C@@]12ONC1=N[C@]2(Cl)Br
0.0, 74.9 ± 0.6, 114.2 ± 0.6